C=CS with 12 partners: lowest computed barriers found (gas phase, electronic energies; relative to separate molecules; closed-shell steps only; ±0.5 kcal/mol)

| partner | products | barrier (kcal/mol) | reaction energy (kcal/mol) |
|---|---|---|---|
| hydroxylamine | CC(S)ON | 46 | -21 |
| pyrrole | S[C@@H]1C[C@H]2C=C[C@@H]1N2 | 26 | -5 |
| hydroxyborane | OBCCS | 16 | -33 |
| trimethylphosphine | C=CS[PH](C)(C)C | 16 | 10 |
| dimethylborane | CB(C)C(C)S | 4 | -37 |
| 1-methoxybutadiene | CO[C@@H]1C=CCC[C@H]1S | 22 | -40 |
| methanol | COC(C)S | 50 | -20 |
| hydrogen cyanide | N=CCC=S | 25 | -9 |
| methanethiol | CSC(C)S | 41 | -25 |
| ozone | SC1COOO1 | 3 | -55 |
| cyclopentadiene | S[C@@H]1C[C@@H]2C=C[C@H]1C2 | 20 | -28 |
| hydrogen fluoride | CC(F)S | 44 | -15 |